Calculated barriers (electronic energies, gas phase; relative to separate molecules; closed-shell steps only)

O[C@@H]1N[C@@]1(O)F.[C-]#[N+]C[C]N=S
1. C=C=NS.N#CN1[C@@H](O)[C@]1(O)F; barrier 41 ± 1 kcal/mol
2. O[C@@]1(F)N[C@H]1O/C=N\CC#[N+][S-]; barrier 45 ± 1 kcal/mol

CN(C)N(C=N)CN
1. C=NC.N/C=N\CN; barrier 54 ± 1 kcal/mol
2. CN(C)/N=C/NCN; barrier 63 ± 1 kcal/mol

CC(C)OCCC#CC(O)O
1. CC(C)OCCC#CC=O.O; barrier 46 ± 1 kcal/mol
2. C#CCCOC(C)C.O=CO; barrier 66 ± 1 kcal/mol
3. CC(C)[O+]1[C-]=CCC1.O=CO; barrier 72 ± 1 kcal/mol
4. CCC.O=CCC#CC(O)O; barrier 91 ± 2 kcal/mol
5. CC(C)OCCC1=CC(O)O1; barrier 103 ± 1 kcal/mol

N=c1sn(O)c(N)c1CO
1. N=C1SC1(CO)/C(N)=N/O; barrier 34 ± 2 kcal/mol
2. NC(=N\O)/C(CO)=C1/NS1; barrier 40 ± 1 kcal/mol
3. C=O.NC1=C=C(N)N(O)S1; barrier 49 ± 1 kcal/mol
4. N=C1SN2O[C@@]2(N)[C@@H]1CO; barrier 52 ± 1 kcal/mol
5. N=C(S)/C(CO)=C(/N)N=O; barrier 59 ± 1 kcal/mol
6. N=C1S[NH+](O)C([NH-])=C1CO; barrier 61 ± 1 kcal/mol

C=C1SCC1(C)C=O
1. C=[S+]C(=C)/C(C)=C/[O-]; barrier 50 ± 2 kcal/mol
2. CC1=C(CC=O)SC1; barrier 54 ± 1 kcal/mol
3. C=C1SCC(C)C1=O; barrier 62 ± 1 kcal/mol
4. C#CSC/C(C)=C/O; barrier 63 ± 1 kcal/mol
5. C=C1CSC1=C.C=O; barrier 78 ± 1 kcal/mol

CB1OCC=C(F)C1C
1. C[BH-]1[O+]=CC=C(F)C1C; barrier 58 ± 1 kcal/mol
2. C.CB1C=C(F)C=CO1; barrier 71 ± 1 kcal/mol
3. CB1OCC#CC1C.F; barrier 83 ± 1 kcal/mol
4. CB1OCC=C=C1C.F; barrier 86 ± 1 kcal/mol
5. CB=O.CC1=C(F)C1C; barrier 117 ± 1 kcal/mol

CN/C(C)=C(\N)C(C)N
1. CN[C@@H](C)[C@@]1(N)N[C@H]1C; barrier 67 ± 1 kcal/mol
2. CN/C(C)=C(\[NH3+])[C-](C)N; barrier 80 ± 1 kcal/mol
3. CC=N.CN/C(C)=C\N; barrier 81 ± 1 kcal/mol

CN(N=S)C1=CNC1
1. C=C(C=N)N(C)N=S; barrier 30 ± 1 kcal/mol

CCC(N)(CS)/N=N/C
1. CCC1(CS)NN1NC; barrier 65 ± 2 kcal/mol
2. CC/C(N)=N/N(C)SC; barrier 76 ± 1 kcal/mol

C#CCOCCl.CS/C(O)=N/N
1. C=C(COCCl)N(N)C(=O)SC; barrier 36 ± 1 kcal/mol
2. C=C(COCCl)C(O)(N=N)SC; barrier 39 ± 1 kcal/mol

C[C@@H]1N[Si@@]1(C)Cl
1. C=C[Si](C)(N)Cl; barrier 53 ± 1 kcal/mol
2. C=[Si](Cl)C(C)N; barrier 60 ± 1 kcal/mol
3. C=[Si]1NC1C.Cl; barrier 83 ± 1 kcal/mol

CC(N)C(=S)N(Cl)CO
1. C=O.CC(N)/C(S)=N\Cl; barrier 29 ± 1 kcal/mol
2. CC(N)Cl.OCN=C=S; barrier 40 ± 1 kcal/mol
3. C/C(N)=C(\S)N(Cl)CO; barrier 61 ± 1 kcal/mol
4. C[C@@H]1N[C@@]1(S)N(Cl)CO; barrier 64 ± 1 kcal/mol
5. CC(N)C=S.O/C=N/Cl; barrier 72 ± 1 kcal/mol